Calculated relative energies of isomers, eV (gas phase, electronic energies; best shapes found; from a machine-learned potential, ±0.02 eV)

C[C@H]1OCNC[C@H]1O  0.00
C/C=C(/O)CNCO  0.50
C=NC[C@@H](O)[C@@H](C)O  0.55
C=CC(O)CNCO  0.65
CCOCNCC=O  0.75